Calculated reactions, lowest barriers found (gas phase, no zero-point energy; products apart; closed-shell steps only; from a machine-learned potential)

Start: CC1CCC=N1
→ C=CCCC=N: activation energy 300 ± 2 kJ/mol   ΔE 75 ± 2 kJ/mol
→ CC1=[NH+][CH-]CC1: activation energy 314 ± 2 kJ/mol   ΔE 158 ± 2 kJ/mol
→ C.C1=CN=CC1: activation energy 331 ± 2 kJ/mol   ΔE 81 ± 2 kJ/mol
→ [C-]#[N+]C(C)CC: activation energy 334 ± 2 kJ/mol   ΔE 62 ± 2 kJ/mol
→ C=CN=C(C)C: activation energy 378 ± 2 kJ/mol   ΔE 63 ± 2 kJ/mol

Start: C=C=CC(C)CC=O
→ C=C[C@@H]1[C@H](C)[C@@H]1C=O: activation energy 223 ± 1 kJ/mol   ΔE -25 ± 1 kJ/mol
→ C=C[C@@H]1[C@@H](C)[C@H]1C=O: activation energy 223 ± 1 kJ/mol   ΔE -34 ± 1 kJ/mol
→ C#C[C@@H]1OCC[C@H]1C: activation energy 240 ± 2 kJ/mol   ΔE 19 ± 1 kJ/mol
→ C#CC.C=CCC=O: activation energy 251 ± 1 kJ/mol   ΔE 108 ± 1 kJ/mol
→ C=C1C=C(C)CCO1: activation energy 273 ± 1 kJ/mol   ΔE -97 ± 1 kJ/mol
→ C=C=CC(C)/C=C/O: activation energy 297 ± 1 kJ/mol   ΔE 38 ± 1 kJ/mol

Start: O=C1CCOC12CN2
→ C=[NH+]C1=C([O-])CCO1: activation energy 150 ± 2 kJ/mol   ΔE 38 ± 2 kJ/mol
→ C=C1NC(=O)CCO1: activation energy 261 ± 9 kJ/mol   ΔE -124 ± 2 kJ/mol
→ O=C(CCO)C1=NC1: activation energy 281 ± 2 kJ/mol   ΔE 82 ± 2 kJ/mol
→ [O-]C1=CC[OH+]C12CN2: activation energy 304 ± 2 kJ/mol   ΔE 264 ± 2 kJ/mol
→ OC1=CCOC12CN2: activation energy 330 ± 2 kJ/mol   ΔE 43 ± 2 kJ/mol

Start: OC1(OC(=S)CCl)CO1
→ O=C(S)CCl.O=C1CO1: activation energy 90 ± 3 kJ/mol   ΔE 19 ± 3 kJ/mol
→ O=C(O)COC(=S)CCl: activation energy 136 ± 3 kJ/mol   ΔE -145 ± 3 kJ/mol
→ O=C(CO)OC(=S)CCl: activation energy 158 ± 3 kJ/mol   ΔE -97 ± 3 kJ/mol
→ O=C1CO1.OC(=S)CCl: activation energy 166 ± 3 kJ/mol   ΔE 31 ± 3 kJ/mol
→ C=C(O)OSC(=O)CCl: activation energy 171 ± 9 kJ/mol   ΔE -21 ± 3 kJ/mol
→ COC(=O)OC(=S)CCl: activation energy 274 ± 3 kJ/mol   ΔE -112 ± 3 kJ/mol